Loss of hydrogen cyanide, calculated (gas phase, electronic energies; products apart; closed-shell steps only)

(barrier, reaction energy; kJ/mol)
C=C=C=C1CCC1(N=C)N=O → C#N.C=C=CC1=C(N=O)CC1: 189 ± 3, -38 ± 3
C=NC1NOC=C1C(C)=O → C#N.CC(=O)C1=CNOC1: 220 ± 3, 35 ± 3
[C-]#[N+]CN/C(C#CF)=N/C → C#N.C=N/C(C#CF)=N/C: 327 ± 9, 53 ± 3
C=CCC(C)(C)C#N → C#N.C=CC=C(C)C: 367 ± 9, 106 ± 2
CC[C@@H](C)[C@](C)(C=N)CC → C#N.CC[C@@H](C)[C@@H](C)CC: 413 ± 9, 37 ± 3
N=CCC1CCCCO1 → C#N.CC1CCCCO1: 426 ± 3, 35 ± 3
C/N=C(\C=N)C(N)=O → C#N.C/N=C/C(N)=O: 427 ± 2, 33 ± 2